Calculated relative energies of isomers, kcal/mol (gas phase, no zero-point energy; best shapes found)

C=C1OC(C)c2cccc[n+]21  0.0
C=Cc1cccc[n+]1C(C)=O  2.6 ± 0.8
C=CC1=[N+]=CC(C(C)=O)C=C1  39.3 ± 0.8
C=C=c1cccc/[n+]1=C(\C)O  39.5 ± 0.8

---

C=C=CC=S=S  0.0
C#CC(=C)SS  2.3 ± 0.4
S=CC#CCS  6.5 ± 0.4
C=C=C=CSS  9.0 ± 0.4

---

C=CCC[C@@H]1C(=O)OC[C@H]1B(O)O  0.0
O=C1OC[C@@H](B(O)O)[C@@H]1C1CCC1  4.9 ± 0.9
O=C1OCC(CC2CCC2)B(O)O1  9.7 ± 0.9
O=C1OB(O)[C@H](CO)[C@@H]1C1CCC1  12.3 ± 0.9
OB1O[C@@]2(O)OC[C@@H]1[C@@H]2C1CCC1  22.0 ± 0.9

---

C/C(SN)=C(/N)S[SiH2]O  0.0
CC([SiH2]O)(SN)C(=N)S  9.8 ± 0.6
C=C(SN)C(N)(S)[SiH2]O  24.7 ± 0.6
C=C(SN)C([NH3+])([S-])[SiH2]O  32.2 ± 0.6

---

CN(C#[NH+])C(C)(C)CCl  0.0
CC(C)(C)N(C#[NH+])CCl  4.7 ± 0.6
CC(C)CN(C#[NH+])CCl  9.9 ± 0.6
CN[C][N+](CCl)=C(C)C  24.8 ± 0.6

---

O=C(O)[C@@H]1C(=O)OC[C@@H]1O  0.0
O=C(O)[C@@H]1C(=O)O[C@H]1CO  14.6 ± 0.4
O=C=C(C(=O)O)C(O)CO  25.2 ± 0.4

---

C=C1C(F)NNP1Br  0.0
F[C@@H]1NN=PC[C@@H]1Br  11.7 ± 0.6
F[C@@H]1NNP2C[C@]12Br  22.0 ± 0.6
FCP1NNC=C1Br  24.4 ± 0.6

---

C[C@H](C=C=O)[C@@](C)(F)S  0.0
C[C@@]12C[C@]1(O)S[C@]2(C)F  13.3 ± 0.6
C[C@](F)(S)[C@]1(C)CC1=O  19.5 ± 0.6
C[C@](F)(S)[C@]1(C)C=C1O  40.0 ± 0.6
C[C@](F)([S-])[C@]1(C)CC1=[OH+]  62.8 ± 0.7

---

C/C(=N\S)C(C)C  0.0
CC(C)/C=[N+](\C)[S-]  16.0 ± 2.1
CC(C)C(C)N=S  20.2 ± 2.1

---

CCC1CCC(=O)S1  0.0
CCC1CC=C(O)S1  20.6 ± 0.6
C/C=C/CCC(=O)S  20.8 ± 0.6
CC/C=C/CC(=O)S  22.0 ± 0.6
C/C=C/CCC(O)=S  22.9 ± 0.6
CC/C=C/CC(O)=S  24.0 ± 0.6
C/C=C\CCC(O)=S  24.2 ± 0.6
CCC(=O)CCC=S  25.3 ± 0.6
CCC(=S)CCC=O  26.3 ± 0.6